Calculated reactions (gas phase, electronic energies; products apart; ±0.4 kcal/mol)

S=[C:1]1C=C(Br)[NH:2]1 → S=[C:1]=CC(Br)=[NH:2] (ring opening): broken C1-N2; Ea = 12.6 kcal/mol   energy change -15.6 kcal/mol

S=[C:1]1[CH:2]=[C:3](Br)[NH:4]1 → Br[C:3]#[CH:2].S=[C:1]=[NH:4] (retro-[2+2] cycloaddition): broken C1-C2, C3-N4; Ea = 55.2 kcal/mol   energy change +14.2 kcal/mol